Calculated barriers (gas phase, electronic energies; ±0.6 kcal/mol)

C=CNC(=S)NCC#N

| product | barrier (kcal/mol) |
|---|---|
| C/C=[NH+]\C([S-])=N\CC#N | 35.1 |
| C=C/N=C(/S)NCC#N | 42.4 |
| C=C[NH2+]/C([S-])=N/CC#N | 47.2 |
| C=C/N=C(\[S-])[NH2+]CC#N | 47.7 |
| C=CN1C(=N)CNC1=S | 69.5 |
| C=CNC1=NCC(=N)S1 | 83.1 |